Isomers by computed energy, kJ/mol (gas phase, electronic energies; best shapes found; from a machine-learned potential)

CC[SiH]1N=CN=C=C1N < CC[SiH2]N=C=NC#CN < CC[SiH]1N=C1N=C=CN < CC[SiH2]/N=C1/NC1=C=N < CC[SiH2]N=C=N[C]C=N
0, 44 ± 3, 129 ± 3, 159 ± 3, 165 ± 3

CC1CC=NC1=N < CC(C#N)CC=N < CC(=C=N)CC=N < C[C@H]1C(=N)[C@@H]1C=N < CC1=C=NC(N)C1
0, 15 ± 2, 128 ± 2, 173 ± 2, 305 ± 9